Computed reactions, easiest found (gas phase, no zero-point energy; relative to separate molecules; products apart, ions in contact; machine-learned potential, ±0.7 kcal/mol)

Start: C=C(O)OC#CC(=C)PO

| product | barrier (kcal/mol) | reaction energy (kcal/mol) |
|---|---|---|
| C=C(C=C=O)PO.C=C=O | 29.6 | -20.2 |
| C=C(C#CO)PO.C=C=O | 51.7 | 11.0 |
| C#CO.C=C(C=C=O)PO | 51.8 | 13.4 |
| C=C(C#COC(C)=O)PO | 55.0 | -22.9 |
| OPC1=C=C2OC2(O)CC1 | 59.0 | 22.1 |

Start: C/C(C1=NC1)=C(/N)CF

| product | barrier (kcal/mol) | reaction energy (kcal/mol) |
|---|---|---|
| C/C(C(=N)CF)=C1\CN1 | 23.2 | 6.2 |
| [C-]#[N+]C/C(C)=C(\N)CF | 63.9 | -7.8 |
| C/C(=C1C=N/1)C(N)CF | 88.0 | 23.5 |

Start: C#CC/C(SN(C)O)=C(\C)F

| product | barrier (kcal/mol) | reaction energy (kcal/mol) |
|---|---|---|
| C#CC/C(=[S+]/N(C)[O-])C(C)F | 33.7 | 22.9 |
| C#CCC(=S)C(C)F.CN=O | 37.2 | 15.1 |

Start: O=CC(S)CCCl

| product | barrier (kcal/mol) | reaction energy (kcal/mol) |
|---|---|---|
| O[C@@H]1S[C@@H]1CCCl | 39.1 | 6.5 |
| C=CC(S)C=O.Cl | 64.2 | 21.2 |
| O/C=C(\S)CCCl | 71.9 | 4.1 |
| C=O.S=CCCCl | 74.0 | 32.0 |
| O=CSCCCCl | 74.6 | -5.0 |

Start: C=C1CC1=N.SC[SiH]1CO1

| product | barrier (kcal/mol) | reaction energy (kcal/mol) |
|---|---|---|
| C=C1CC(=N)CO[SiH]1CS | 31.7 | -92.8 |
| NC1=C(C[Si]2(CS)CO2)C1 | 36.2 | -32.6 |
| C[C@@]1(SC[Si@@H]2CO2)CC1=N | 42.1 | -33.3 |
| NC1=C(C[C@@H]2O[Si@H]2CS)C1 | 63.2 | -25.5 |

Start: CN([C@@](C)(O)F)[C@@]1(Cl)CN1

| product | barrier (kcal/mol) | reaction energy (kcal/mol) |
|---|---|---|
| CN(C1=[NH+]C1)C(C)(O)F.[Cl-] | 11.5 | 9.5 |
| CC(=O)N(C)C1(Cl)CN1.F | 25.2 | -0.4 |
| CC(=O)F.CNC1(Cl)CN1 | 40.1 | 5.4 |
| CN(C1=CN1)C(C)(O)F.Cl | 55.8 | 54.0 |
| CN(C(=N)CCl)C(C)(O)F | 57.7 | -21.7 |
| C=C(O)F.CNC1(Cl)CN1 | 79.0 | 30.4 |